Calculated start, saddle point and product (gas phase, no zero-point energy; ±0.03 eV)

CC1(C)O[C@H](N)CN[C@@H]1O → CC(C)(C=O)OC(N)CN

Start (Å)
C -0.729 -2.268 0.000
C -0.009 -0.935 0.081
C 1.474 -1.157 0.348
O -0.180 -0.322 -1.212
C -0.434 1.068 -1.253
N -0.065 1.489 -2.579
C 0.318 1.769 -0.131
N -0.043 1.247 1.189
C -0.660 -0.064 1.163
O -0.555 -0.641 2.443
H -0.292 -2.868 -0.795
H -0.644 -2.803 0.945
H -1.783 -2.113 -0.226
H 1.612 -1.784 1.229
H 1.907 -1.670 -0.508
H 2.007 -0.221 0.503
H -1.508 1.258 -1.138
H 0.939 1.436 -2.695
H -0.359 2.442 -2.748
H 1.388 1.639 -0.315
H 0.107 2.837 -0.168
H -0.652 1.889 1.674
H -1.735 -0.030 0.957
H 0.305 -0.366 2.778

Saddle point (Å), 1.73 eV above the start
C -0.825 -2.309 -0.104
C -0.085 -0.995 0.064
C 1.396 -1.272 0.284
O -0.286 -0.285 -1.180
C -0.361 1.120 -1.183
N 0.140 1.542 -2.466
C 0.374 1.732 0.005
N -0.221 1.214 1.247
C -0.709 -0.251 1.255
O -0.230 -0.570 2.475
H -0.396 -2.871 -0.932
H -0.744 -2.894 0.810
H -1.876 -2.123 -0.321
H 1.517 -1.953 1.123
H 1.800 -1.726 -0.620
H 1.972 -0.378 0.512
H -1.411 1.436 -1.129
H 1.126 1.332 -2.550
H -0.001 2.533 -2.609
H 1.429 1.474 -0.033
H 0.282 2.817 -0.025
H -0.976 1.806 1.574
H -1.806 -0.254 1.148
H 0.294 0.708 2.197

Product (Å), +0.57 eV from the start
C -0.583 -2.523 -0.306
C -0.109 -1.148 0.168
C 1.323 -1.244 0.669
O -0.223 -0.336 -1.005
C -0.443 1.061 -0.989
N -0.438 1.405 -2.394
C 0.568 1.848 -0.159
N 0.266 1.719 1.263
C -1.071 -0.748 1.272
O -0.983 -1.166 2.399
H 0.035 -2.835 -1.147
H -0.497 -3.247 0.501
H -1.618 -2.475 -0.641
H 1.381 -1.989 1.460
H 1.966 -1.548 -0.156
H 1.668 -0.299 1.074
H -1.446 1.290 -0.604
H 0.460 1.159 -2.795
H -0.573 2.400 -2.515
H 1.564 1.450 -0.358
H 0.552 2.886 -0.511
H -0.508 2.316 1.519
H -1.936 -0.139 0.956
H 1.050 1.996 1.837

Bond lengths, start to saddle to product (Å; atoms in order): N8–C9 1.45, 1.54, 2.81; O10–H24 0.96, 1.41, 3.80; N8–H24 2.29, 1.19, 1.01


CC(=O)Nc1ccncn1 → CC(=O)/N=c1\ccnc[nH]1 ([1,3] hydrogen shift)

Start (Å)
C 0.295 -0.772 -1.361
C 0.831 -0.570 -2.621
N 1.375 0.585 -3.019
C 1.368 1.551 -2.105
N 0.886 1.487 -0.867
C 0.351 0.321 -0.499
N -0.128 0.324 0.804
C -0.726 -0.704 1.497
C -1.168 -0.323 2.888
O -0.906 -1.807 1.030
H -0.137 -1.710 -1.058
H 0.823 -1.372 -3.346
H 1.801 2.499 -2.397
H -0.001 1.209 1.268
H -0.503 0.407 3.346
H -1.209 -1.221 3.495
H -2.167 0.105 2.833

Saddle point (Å), 1.98 eV above the start
C 0.256 -1.077 -1.326
C 0.709 -0.848 -2.611
N 1.031 0.361 -3.123
C 0.891 1.390 -2.305
N 0.463 1.277 -1.052
C 0.138 0.065 -0.531
N -0.236 0.393 0.721
C -0.643 -0.531 1.655
C -1.057 0.057 2.977
O -0.690 -1.729 1.426
H 0.009 -2.054 -0.947
H 0.828 -1.681 -3.292
H 1.137 2.378 -2.665
H 0.113 1.626 0.141
H -0.549 0.998 3.171
H -2.130 0.244 2.951
H -0.854 -0.660 3.767

Product (Å), +0.64 eV from the start
C 0.251 -0.921 -1.210
C 0.637 -0.779 -2.507
N 0.921 0.416 -3.124
C 0.786 1.459 -2.370
N 0.405 1.416 -1.075
C 0.112 0.251 -0.389
N -0.246 0.428 0.850
C -0.516 -0.672 1.662
C -1.071 -0.266 3.000
O -0.331 -1.843 1.374
H 0.051 -1.882 -0.773
H 0.744 -1.651 -3.136
H 0.986 2.444 -2.769
H 0.315 2.263 -0.535
H -0.408 0.459 3.468
H -2.033 0.225 2.857
H -1.190 -1.140 3.633

Changing bonds at start, saddle and product (Å; atoms numbered as listed): N7–H14 1.01, 1.41, 2.37; N5–H14 2.33, 1.29, 1.01